Lowest calculated barriers found (gas phase, electronic energies; relative to separate molecules; products apart, ions in contact; closed-shell steps only)

reactant: C=C=C(C)PC.C[Si@@H]1C[C@H]1O
product: C=C[C@](C)(O[C@@H]1C[Si@H]1C)PC
barrier: 198 ± 3 kJ/mol
reaction energy: -95 ± 3 kJ/mol

---

reactant: C=NC(C)CBr.CNC(=N)O
product: CNC(=O)NCNC(C)CBr
barrier: 67 ± 3 kJ/mol
reaction energy: -123 ± 3 kJ/mol

reactant: C=NC(C)CBr.CNC(=N)O
product: CN/C(O)=N\CNC(C)CBr
barrier: 187 ± 3 kJ/mol
reaction energy: -41 ± 3 kJ/mol

reactant: C=NC(C)CBr.CNC(=N)O
product: CNC(O)NC/N=C(/C)CBr
barrier: 199 ± 3 kJ/mol
reaction energy: -8 ± 3 kJ/mol

reactant: C=NC(C)CBr.CNC(=N)O
product: CNC(O)NC/N=C(\C)CBr
barrier: 219 ± 3 kJ/mol
reaction energy: -4 ± 3 kJ/mol

---

reactant: [O-]/C(=C/C1=CCP=[NH+]1)OCO
product: O=C(/C=C1\CC=PN1)OCO
barrier: 70 ± 9 kJ/mol
reaction energy: -137 ± 9 kJ/mol

reactant: [O-]/C(=C/C1=CCP=[NH+]1)OCO
product: O=C(CC1=CCP=N1)OCO
barrier: 166 ± 9 kJ/mol
reaction energy: -121 ± 9 kJ/mol

---

reactant: CCC(=N)C(C)N
product: C/C=C(/N)C(C)N
barrier: 277 ± 2 kJ/mol
reaction energy: 11 ± 2 kJ/mol

reactant: CCC(=N)C(C)N
product: C=CC(=N)CC.N
barrier: 311 ± 2 kJ/mol
reaction energy: 60 ± 2 kJ/mol

reactant: CCC(=N)C(C)N
product: CCC#N.CCN
barrier: 405 ± 9 kJ/mol
reaction energy: 30 ± 2 kJ/mol

---

reactant: CSC1C(=O)OC([O-])=C1S(C)=O
product: CSC(=O)/C=C(\C(=O)[O-])S(C)=O
barrier: 81 ± 4 kJ/mol
reaction energy: 34 ± 4 kJ/mol

reactant: CSC1C(=O)OC([O-])=C1S(C)=O
product: CSC1([O-])OC(=O)C=C1S(C)=O
barrier: 108 ± 4 kJ/mol
reaction energy: 61 ± 4 kJ/mol

---

reactant: C=CCN=C=[S+]C(C)=O
product: CC(=[OH+])C/C=C\N=C=S
barrier: 101 ± 3 kJ/mol
reaction energy: -46 ± 3 kJ/mol

reactant: C=CCN=C=[S+]C(C)=O
product: C=C/C=N\C#[S+].CC=O
barrier: 152 ± 3 kJ/mol
reaction energy: 71 ± 3 kJ/mol

reactant: C=CCN=C=[S+]C(C)=O
product: C/C(O)=[S+]/C1=NCC=C1
barrier: 158 ± 3 kJ/mol
reaction energy: -35 ± 3 kJ/mol

reactant: C=CCN=C=[S+]C(C)=O
product: C=C=[O+]CCCN=C=S
barrier: 217 ± 3 kJ/mol
reaction energy: 158 ± 3 kJ/mol